Computed reactions, easiest found (gas phase, electronic energies; products apart; closed-shell steps only)

Reactions of CON1SCSC1C
  CC1=NSCS1.CO   barrier 39.3 ± 2.1 kcal/mol, energy change -27.7 ± 0.6 kcal/mol  (loss of methanol)
  C=CN(OC)SCS   barrier 59.1 ± 0.6 kcal/mol, energy change +21.1 ± 0.6 kcal/mol
  CON(SC)C(C)=S   barrier 84.3 ± 2.1 kcal/mol, energy change +6.5 ± 0.6 kcal/mol

Reactions of CN1OCNC1N
  C=NC(N)NCO   barrier 55.4 ± 2.1 kcal/mol, energy change -25.2 ± 0.5 kcal/mol
  C=NC(N)N(C)O   barrier 67.0 ± 0.5 kcal/mol, energy change +8.4 ± 0.5 kcal/mol

Reactions of C[C@H](O)/N=C\[C@@H](C)[SiH3]
  C/C=C/N=C/C.O[SiH3]   barrier 33.9 ± 0.6 kcal/mol, energy change -10.8 ± 0.6 kcal/mol
  CC([SiH3])C=N.CC=O   barrier 42.5 ± 0.6 kcal/mol, energy change +11.5 ± 0.6 kcal/mol  (loss of acetaldehyde)
  C/C=C/N=C(\C)O.[SiH4]   barrier 48.1 ± 0.6 kcal/mol, energy change +13.1 ± 0.6 kcal/mol
  C[C@H](O)/[NH+]=C\[C@@H](C)[SiH2-]   barrier 61.7 ± 0.6 kcal/mol, energy change +28.8 ± 0.6 kcal/mol  ([1,4] hydrogen shift)
  C.C/C([SiH3])=C/N=C/O   barrier 68.4 ± 0.6 kcal/mol, energy change +5.9 ± 0.6 kcal/mol  (loss of methane)

Reactions of C#C[C@@H](CC)C[C@H](N)NC
  C=C(N)NC.C=C=CCC   barrier 54.3 ± 0.7 kcal/mol, energy change +13.5 ± 0.7 kcal/mol
  C#CC(CC)CC=N.CN   barrier 58.1 ± 0.7 kcal/mol, energy change +17.0 ± 0.7 kcal/mol  (loss of methylamine)
  C=C.C=C=CCC(N)NC   barrier 61.5 ± 0.7 kcal/mol, energy change +26.1 ± 0.7 kcal/mol  (loss of ethylene)
  C=C1[C@H](C)[C@H]1C[C@H](N)NC   barrier 102.6 ± 0.7 kcal/mol, energy change +3.5 ± 0.7 kcal/mol

Reactions of C[C@@H](N)C[C@H](C)C(C)(C)O
  C=CCC(C)C(C)(C)O.N   barrier 73.2 ± 0.7 kcal/mol, energy change +15.3 ± 0.7 kcal/mol  (loss of ammonia)
  CC(C)=O.CCCC(C)N   barrier 84.5 ± 0.7 kcal/mol, energy change +8.4 ± 0.7 kcal/mol  (loss of acetone)
  C.CC(=O)[C@@H](C)C[C@@H](C)N   barrier 84.7 ± 0.7 kcal/mol, energy change +5.5 ± 0.7 kcal/mol  (loss of methane)
  C.CC(CC=N)C(C)(C)O   barrier 85.8 ± 2.1 kcal/mol, energy change +14.8 ± 0.7 kcal/mol  (loss of methane)
  CC(C)C(C)(C)O.CC=N   barrier 101.2 ± 0.7 kcal/mol, energy change +16.6 ± 0.7 kcal/mol
  C=C(C)O.CCCC(C)N   barrier 110.1 ± 0.7 kcal/mol, energy change +19.4 ± 0.7 kcal/mol

Reactions of C/C(C=O)=C/C1C=N1
  CC(=C/O)/C=C1C=N\1   barrier 41.8 ± 0.6 kcal/mol, energy change +16.4 ± 0.6 kcal/mol  ([1,5] hydrogen shift)
  CC(=C=O)[C@@H]1[C@@H]2CN12   barrier 45.6 ± 0.7 kcal/mol, energy change +11.8 ± 0.6 kcal/mol